Calculated reaction energies (gas phase, no zero-point energy; products apart; ±0.6 kcal/mol)

Reactions of ClC1=C=NCN2CN12

| product | reaction energy (kcal/mol) |
|---|---|
| C=NC/N=C(/Cl)C#N | -67.5 |
| C1N=N1.C=NC#CCl | 15.9 |